Computed reactions, easiest found (gas phase, electronic energies; relative to separate molecules; products apart, ions in contact; closed-shell steps only; machine-learned potential)

**C=CC(CC)P(Cl)CC**
1. C/C=C/P(Cl)CC.C=C; barrier 246 ± 3 kJ/mol   reaction energy 101 ± 3 kJ/mol
2. C=CC(CC)/P=C/C.Cl; barrier 262 ± 3 kJ/mol   reaction energy 169 ± 3 kJ/mol
3. CC[C@@H]1[C@@H](C)CCP1Cl; barrier 390 ± 3 kJ/mol   reaction energy -81 ± 3 kJ/mol

**C#CN(N)CC.C=C(Cl)C(O)Br**
1. CC[N+]1(N)[C-]=CC(Cl)(C(O)Br)C1; barrier 103 ± 4 kJ/mol   reaction energy -61 ± 4 kJ/mol
2. C=C(C/C(Cl)=C(\O)Br)N(N)CC; barrier 155 ± 4 kJ/mol   reaction energy -182 ± 4 kJ/mol
3. C=C(Cl)C(O)(Br)C[C]N(N)CC; barrier 196 ± 4 kJ/mol   reaction energy -86 ± 4 kJ/mol
4. C=C(/C=C(\Cl)C(O)Br)N(N)CC; barrier 297 ± 4 kJ/mol   reaction energy -190 ± 4 kJ/mol
5. C#CN(CC)N[C@@](C)(Cl)[C@H](O)Br; barrier 315 ± 4 kJ/mol   reaction energy -114 ± 4 kJ/mol

**C[C@@H]1C[C@H](N)C=C1Cl**
1. C[C@@H]1C[C@]2(N)C[C@]12Cl; barrier 297 ± 3 kJ/mol   reaction energy 115 ± 2 kJ/mol
2. C[C@@H]1C[C@H]([NH3+])[C-]=C1Cl; barrier 306 ± 2 kJ/mol   reaction energy 284 ± 2 kJ/mol
3. C[C@@H]1C[C@H]2C[C@]1(Cl)N2; barrier 313 ± 9 kJ/mol   reaction energy 60 ± 2 kJ/mol
4. C=C(Cl)C(C)CC=N; barrier 328 ± 9 kJ/mol   reaction energy 58 ± 2 kJ/mol
5. C[C@@H]1C[C@@H]2N[C@@H]2[C@H]1Cl; barrier 336 ± 2 kJ/mol   reaction energy 55 ± 2 kJ/mol
6. N[C@H]1C[C@H]2C[C@@]2(Cl)C1; barrier 363 ± 9 kJ/mol   reaction energy 37 ± 2 kJ/mol
7. CC(C)/C(Cl)=C\C=N; barrier 416 ± 2 kJ/mol   reaction energy 44 ± 2 kJ/mol

**C=C([O-])C[N+](=O)[O-]**
1. C=C=O.C=[N+]([O-])[O-]; barrier 113 ± 2 kJ/mol   reaction energy 81 ± 2 kJ/mol
2. C=C1CO1.O=N[O-]; barrier 135 ± 2 kJ/mol   reaction energy 114 ± 2 kJ/mol
3. C=C(O)C=[N+]([O-])[O-]; barrier 150 ± 2 kJ/mol   reaction energy -41 ± 2 kJ/mol
4. O=C1CC1.O=N[O-]; barrier 163 ± 2 kJ/mol   reaction energy 67 ± 2 kJ/mol
5. O=NCC(=O)C[O-]; barrier 165 ± 2 kJ/mol   reaction energy 22 ± 2 kJ/mol
6. C=C([O-])CON=O; barrier 179 ± 9 kJ/mol   reaction energy 29 ± 2 kJ/mol

**C=C(C)C(C)(F)CCC**
1. C=C(C)C(=C)CCC.F; barrier 239 ± 3 kJ/mol   reaction energy 57 ± 3 kJ/mol
2. C=C(C)/C(C)=C\CC.F; barrier 250 ± 3 kJ/mol   reaction energy 62 ± 3 kJ/mol
3. C=CC.CC(C)=C(C)F; barrier 251 ± 3 kJ/mol   reaction energy 98 ± 3 kJ/mol
4. CCC/C(C)=C(\C)CF; barrier 272 ± 3 kJ/mol   reaction energy 23 ± 3 kJ/mol

**O=C(C#CO)CO**
1. O=C=C=C(O)CO; barrier 153 ± 1 kJ/mol   reaction energy -66 ± 1 kJ/mol
2. O=C=CC(=O)CO; barrier 258 ± 1 kJ/mol   reaction energy -152 ± 1 kJ/mol
3. O=C(O)C#CCO; barrier 267 ± 1 kJ/mol   reaction energy -84 ± 1 kJ/mol

**C=C(C)[C@@](C)(O)[C@@H](C)C=N**
1. C/C=C\N.C=C(C)C(C)=O; barrier 144 ± 3 kJ/mol   reaction energy 45 ± 3 kJ/mol
2. C=C1C[C@@H](N)[C@H](C)[C@]1(C)O; barrier 192 ± 3 kJ/mol   reaction energy -47 ± 3 kJ/mol
3. C=C(C)[C@@]1(C)O[C@@H](N)[C@@H]1C; barrier 220 ± 3 kJ/mol   reaction energy 17 ± 3 kJ/mol
4. CC1=CNC(C)(C)C1(C)O; barrier 256 ± 3 kJ/mol   reaction energy -60 ± 3 kJ/mol
5. C=C(C)/C(C)=C(\C)C=N.O; barrier 292 ± 3 kJ/mol   reaction energy 48 ± 3 kJ/mol
6. C=C(C)C(C)(O)/C(C)=C/N; barrier 301 ± 3 kJ/mol   reaction energy 9 ± 3 kJ/mol
7. C.C=C(C)C(=O)C(C)C=N; barrier 377 ± 3 kJ/mol   reaction energy 28 ± 3 kJ/mol

**C[Si](C)(C)CC(=N)[O-]**
1. C=C([NH-])O[Si](C)(C)C; barrier 54 ± 2 kJ/mol   reaction energy 40 ± 2 kJ/mol
2. [CH2-][Si](C)(C)CC(N)=O; barrier 93 ± 2 kJ/mol   reaction energy 78 ± 2 kJ/mol
3. C[Si](C)(C)/C=C(/[NH-])O; barrier 193 ± 2 kJ/mol   reaction energy 72 ± 2 kJ/mol
4. C[Si](C)(C)/C=C(\N)[O-]; barrier 199 ± 2 kJ/mol   reaction energy 27 ± 2 kJ/mol